Calculated reactions, lowest barriers found (gas phase, no zero-point energy; products apart; from a machine-learned potential, ±1.8 kJ/mol)

**C=CCC1CN1**

| product | barrier (kJ/mol) | reaction energy (kJ/mol) |
|---|---|---|
| C=CC[CH-][NH+]=C | 200 | 96 |
| C1=NC1.C=CC | 220 | 134 |
| C=CCCC=N | 250 | -67 |
| C=CCNC=C | 257 | -36 |
| C=C/C=C/CN | 263 | -59 |
| C=CC/C=C/N | 270 | -59 |
| C=C/C=C\CN | 273 | -52 |
| C=CC/C=N/C | 279 | -48 |
| C=CCCN=C | 295 | -34 |
| C[C@H]1C[C@@H]2CN21 | 331 | 22 |
| C[C@H]1C[C@H]2CN21 | 363 | 29 |
| C1CC2CN2C1 | 383 | -43 |
| C1C[C@H]2N[C@H]2C1 | 423 | -82 |
| C[C@H]1C[C@@H]2N[C@H]12 | 428 | 14 |